Partners for C=C(C)c1ccc(F)cc1: lowest computed barriers found (gas phase, no zero-point energy; relative to separate molecules; closed-shell steps only; ±0.9 kcal/mol)

| partner | products | barrier (kcal/mol) | reaction energy (kcal/mol) |
|---|---|---|---|
| ozone | C=C(C)[C@]12C=CC(F)=C[C@H]1OOO2 | 12 | -22 |
| hydrogen chloride | CC(C)(Cl)c1ccc(F)cc1 | 29 | -17 |
| formic acid | CC(C)(OC=O)c1ccc(F)cc1 | 31 | -14 |
| vinyl alcohol | CC1=C2C=CC(F)=C[C@H]2C[C@H](O)C1 | 36 | -13 |
| silane | CC(C)=C1C=CC(F)=CC1[SiH3] | 40 | 0 |
| hydrogen fluoride | CC(C)(F)c1ccc(F)cc1 | 42 | -15 |
| pyridine | CC1=C2C=CC(F)=C[C@H]2[C@H]2C=CC=N[C@H]2C1 | 42 | 17 |
| hydrazine | CC(C)(NN)c1ccc(F)cc1 | 52 | -19 |